Computed reactant, transition state and product (gas phase, electronic energies; ±0.6 kcal/mol)

C=C=C(F)C1(Cl)CO1 → C=C=C(F)C(=O)CCl

Start (Å)
C -0.500 2.436 0.509
C 0.168 1.316 0.468
C 0.800 0.176 0.409
F 2.126 0.083 0.628
C 0.167 -1.126 0.092
Cl 0.457 -2.345 1.329
C -0.076 -1.569 -1.278
O -1.124 -1.072 -0.418
H -0.941 2.788 1.432
H -0.629 3.042 -0.378
H -0.116 -2.632 -1.470
H 0.183 -0.914 -2.098

Saddle point (Å), 46.4 kcal/mol above the start
C -0.670 2.472 0.897
C -0.009 1.415 0.516
C 0.603 0.326 0.135
F 1.944 0.233 0.089
C -0.094 -0.893 -0.319
Cl 0.600 -2.290 1.159
C 0.401 -1.795 -1.306
O -1.327 -0.898 -0.618
H -0.960 2.600 1.932
H -0.942 3.246 0.192
H -0.090 -2.752 -1.341
H 1.060 -1.483 -2.112

Product (Å), -24.6 kcal/mol from the start
C -0.713 2.602 0.793
C -0.091 1.534 0.385
C 0.467 0.423 -0.029
F 1.807 0.304 -0.126
C -0.305 -0.776 -0.450
Cl 1.154 -2.705 0.711
C 0.496 -2.015 -0.793
O -1.511 -0.763 -0.517
H -0.945 2.742 1.840
H -1.010 3.373 0.095
H -0.169 -2.744 -1.240
H 1.335 -1.789 -1.443

Bond lengths, start to saddle to product (Å; atoms in order): C5–Cl6 1.76, 2.15, 2.68; C7–O8 1.44, 2.07, 2.38; Cl6–C7 2.77, 2.52, 1.78